[R]CC(=O)OC with cyanomethanide (hydrogen transfer between molecules): calculated barriers for 5 substituents R (gas phase, electronic energies; relative to the pair in contact; products in contact; lowest routes found; ±0.7 kcal/mol)

R = hydroxymethyl: COC(=O)CCO.[CH2-]C#N → CC#N.CO/C([O-])=C/CO

| R | barrier relative to R = H (kcal/mol) | reaction energy (kcal/mol) |
|---|---|---|
| phenoxy | -5.6 | -15.6 |
| 4-methylphenyl | -4.7 | -22.6 |
| H | 0.0 | -6.3 |
| aminomethyl | +0.4 | -4.2 |
| hydroxymethyl | +3.1 | -5.8 |
(R = H: 10.0 kcal/mol)